Isomers, calculated energies in eV (gas phase, no zero-point energy; best shapes found; ±0.03 eV)

| isomer | energy |
|---|---|
| C/C(CCl)=C(\F)[SiH](C)S | 0.00 |
| C[C@@H](CCl)[C@]1(F)S[Si@H]1C | 0.30 |
| C[SiH2]S/C(F)=C(/C)CCl | 0.39 |
| C=C(C)C(F)(Cl)S[SiH2]C | 0.53 |